Calculated reaction path (gas phase, electronic energies; ±2 kJ/mol)

COCC/C(C)=C\Cl → CO[C@@H]1C[C@@]1(C)CCl

Start (Å)
C 1.31 2.83 0.77
O 1.43 1.42 0.83
C 0.29 0.79 0.30
C 0.47 -0.71 0.41
C -0.67 -1.43 -0.25
C -0.52 -1.74 -1.71
C -1.79 -1.76 0.39
Cl -2.07 -1.43 2.07
H 2.21 3.25 1.20
H 1.21 3.17 -0.27
H 0.44 3.17 1.33
H -0.61 1.10 0.84
H 0.16 1.08 -0.75
H 1.41 -0.99 -0.07
H 0.54 -0.98 1.47
H -1.43 -2.19 -2.12
H 0.31 -2.43 -1.87
H -0.30 -0.83 -2.27
H -2.61 -2.27 -0.09

Saddle point (Å), 315 kJ/mol above the start
C -1.12 -2.63 -1.20
O -1.52 -1.31 -0.85
C -0.58 -0.62 -0.15
C -0.78 0.91 -0.20
C 0.46 1.34 0.51
C 1.64 1.95 -0.16
C 0.51 0.65 1.74
Cl -0.80 0.98 2.94
H -0.95 -3.22 -0.31
H -0.22 -2.61 -1.81
H -1.94 -3.06 -1.77
H 0.03 -0.44 1.32
H 0.45 -0.92 -0.39
H -0.82 1.24 -1.24
H -1.70 1.19 0.30
H 2.57 1.64 0.32
H 1.69 1.68 -1.21
H 1.59 3.04 -0.11
H 1.44 0.61 2.29

Product (Å), 26 kJ/mol from the start
C 0.50 -1.69 -1.74
O -0.66 -0.93 -1.47
C -0.80 -0.68 -0.11
C -1.60 0.52 0.27
C -0.11 0.53 0.49
C 0.73 1.42 -0.38
C 0.36 0.36 1.90
Cl 0.20 1.88 2.85
H 0.48 -2.64 -1.21
H 1.40 -1.14 -1.44
H 0.53 -1.87 -2.81
H -0.24 -0.38 2.43
H -0.88 -1.57 0.50
H -1.97 1.12 -0.55
H -2.26 0.45 1.12
H 1.78 1.12 -0.35
H 0.39 1.38 -1.41
H 0.67 2.45 -0.04
H 1.41 0.08 1.95

Changing bonds at start, saddle and product (Å; atoms numbered as listed): C3–H12 1.10, 1.61, 2.63; C3–C5 2.48, 2.31, 1.52; C7–H12 3.13, 1.26, 1.09